Lowest calculated barriers found (gas phase, electronic energies; products apart, ions in contact; closed-shell steps only; ±0.5 kcal/mol)

Reactant: O=CCCC/C=C/O
Product: O=C1CCCCC1O
Reaction energy: -28 kcal/mol
Barrier: 52 kcal/mol

Reactant: O=CCCC/C=C/O
Product: OC1C=CCCCO1
Reaction energy: -2 kcal/mol
Barrier: 52 kcal/mol

Reactant: O=CCCC/C=C/O
Product: C=CC=O.C=CCO
Reaction energy: 26 kcal/mol
Barrier: 58 kcal/mol

Reactant: O=CCCC/C=C/O
Product: O=CCCCCC=O
Reaction energy: -9 kcal/mol
Barrier: 62 kcal/mol

Reactant: O=CCCC/C=C/O
Product: O/C=C1/CCCC1O
Reaction energy: -10 kcal/mol
Barrier: 73 kcal/mol

Reactant: O=CCCC/C=C/O
Product: C#CCCCC=O.O
Reaction energy: 25 kcal/mol
Barrier: 83 kcal/mol

* * *

Reactant: CO[P+](OC)(OC)OCO
Product: COCO[P+](O)(OC)OC
Reaction energy: 0 kcal/mol
Barrier: 61 kcal/mol

Reactant: CO[P+](OC)(OC)OCO
Product: CO[PH+](OC)OC.O=CO
Reaction energy: 20 kcal/mol
Barrier: 73 kcal/mol

Reactant: CO[P+](OC)(OC)OCO
Product: C=[O+]P1(OC)(OC)CO1.O
Reaction energy: 66 kcal/mol
Barrier: 84 kcal/mol

Reactant: CO[P+](OC)(OC)OCO
Product: COP1(OC)([OH+]CO)CO1
Reaction energy: 62 kcal/mol
Barrier: 92 kcal/mol

Reactant: CO[P+](OC)(OC)OCO
Product: C=O.CO[PH+](OC)OCO
Reaction energy: 41 kcal/mol
Barrier: 101 kcal/mol

Reactant: CO[P+](OC)(OC)OCO
Product: CO[P+]1(OC)OCCO1.O
Reaction energy: -1 kcal/mol
Barrier: 110 kcal/mol